[R]C1CC(=O)NC1=O: computed barriers for 46 substituents R (electronic energies, gas phase; closed-shell steps only; lowest routes found; machine-learned potential)

R = cyclopropyl: O=C1CC(C2CC2)C(=O)N1 → CC(C(=O)N=C=O)C1CC1

R,barrier / kcal/mol,reaction energy / kcal/mol
acetoxy,82.6 ± 0.8,15.4 ± 0.8
trimethylsilyl,108.0 ± 0.8,19.1 ± 0.8
acetamido,108.2 ± 0.8,17.5 ± 0.8
acetyl,108.3 ± 0.7,20.6 ± 0.7
methoxycarbonyl,108.3 ± 0.8,18.4 ± 0.8
hydroxymethyl,108.3 ± 0.6,19.8 ± 0.6
chloromethyl,108.4 ± 0.6,18.6 ± 0.6
carbamoyl,108.6 ± 0.7,21.3 ± 0.7
silyl,108.8 ± 0.6,18.1 ± 0.6
cyclopropyl,108.9 ± 0.7,18.0 ± 0.7
cyclobutyl,108.9 ± 0.8,18.2 ± 0.8
dihydroxyboryl,108.9 ± 0.7,21.1 ± 0.7
tert-butyl,109.0 ± 0.8,20.0 ± 0.8
fluoromethyl,109.0 ± 0.6,18.7 ± 0.6
isopropyl,109.0 ± 0.7,19.2 ± 0.7
2-furyl,109.0 ± 0.8,17.9 ± 0.8
4-methoxyphenyl,109.1 ± 1.1,17.2 ± 1.1
vinyl,109.2 ± 0.6,18.1 ± 0.6
isopropenyl,109.2 ± 0.7,19.4 ± 0.7
cyanomethyl,109.2 ± 0.7,17.2 ± 0.7
difluoromethyl,109.2 ± 0.7,18.9 ± 0.7
2-thienyl,109.3 ± 0.8,17.2 ± 0.8
phenyl,109.4 ± 0.9,17.2 ± 0.9
ethyl,109.4 ± 0.6,18.5 ± 0.6
4-methylphenyl,109.5 ± 1.0,17.2 ± 1.0
methyl,109.5 ± 0.6,18.3 ± 0.6
4-fluorophenyl,109.6 ± 1.0,16.9 ± 1.0
dimethylamino,109.6 ± 0.7,19.2 ± 0.7
methylthio,109.6 ± 0.6,17.6 ± 0.6
propynyl,109.7 ± 0.7,17.1 ± 0.7
4-chlorophenyl,109.7 ± 1.0,16.9 ± 1.0
carboxymethyl,109.8 ± 0.8,18.3 ± 0.8
4-cyanophenyl,109.8 ± 1.1,16.8 ± 1.1
4-(trifluoromethyl)phenyl,109.9 ± 1.2,17.0 ± 1.2
amino,109.9 ± 0.6,16.8 ± 0.6
allyl,110.0 ± 0.7,18.8 ± 0.7
fluoro,110.0 ± 0.6,13.8 ± 0.6
chloro,110.0 ± 0.6,16.0 ± 0.6
methoxy,110.1 ± 0.6,15.0 ± 0.6
bromo,110.3 ± 0.6,15.8 ± 0.6
cyano,110.3 ± 0.6,16.4 ± 0.6
trifluoromethyl,110.4 ± 0.8,18.1 ± 0.8
aminomethyl,110.4 ± 0.6,19.0 ± 0.6
2-hydroxyethyl,110.5 ± 0.7,19.2 ± 0.7
trifluoromethoxy,110.6 ± 0.8,15.0 ± 0.8
methoxymethyl,111.3 ± 0.7,19.5 ± 0.7